C=NCOc1ccccc1 with 6 partners: lowest computed barriers found (gas phase, electronic energies; relative to separate molecules; machine-learned potential)

barrier and reaction energy in kJ/mol
imidazole → C1=NC=NC1CNCOc1ccccc1   117 ± 4   -22 ± 4
nitrone → C[N+](C)([O-])C/N=C\Oc1ccccc1   161 ± 9   -40 ± 4
borane → B[C@@H]1C=C[C@@H](OCN=C)C=C1   139 ± 3   +25 ± 3
cyclopentadiene → CN(COc1ccccc1)C1C=CC=C1   180 ± 4   -58 ± 4
methyl vinyl ether → C=NCO[C@@]12C=C[C@@H](C=C1)C[C@H]2OC   173 ± 4   +31 ± 4
phosphaethene → C=NCO[C@@]12C=C[C@@H](C=C1)PC2   78 ± 4   -17 ± 4